Computed reactions, easiest found (electronic energies, gas phase; products apart; ±1.2 kJ/mol)

O=CC#COC=O

| product | reaction energy (kJ/mol) | barrier (kJ/mol) |
|---|---|---|
| O=C=C=CO.[C-]#[O+] | -71 | 129 |
| O=CC#CO.[C-]#[O+] | +11 | 204 |
| C=O.O=C=C=C=O | -69 | 254 |